Computed reactions, easiest found (gas phase, no zero-point energy; products apart; closed-shell steps only)

Reactant: C=C1CC(=C=O)/C(=N\OC)C1
Product: C=C1CC2=NOC(=O)C2(C)C1
Barrier: 50.8 ± 0.9 kcal/mol
Reaction energy: -29.4 ± 0.8 kcal/mol

Reactant: CC/C=C(/CN)CNC
Product: C=C(CN)CCC.C=N
Barrier: 56.0 ± 0.7 kcal/mol
Reaction energy: 15.7 ± 0.6 kcal/mol

Reactant: CC/C=C(/CN)CNC
Product: CCCC1(CN)CN1C
Barrier: 77.1 ± 0.7 kcal/mol
Reaction energy: 8.1 ± 0.6 kcal/mol

Reactant: CC/C=C(/CN)CNC
Product: C=N.CC/C=C/CNC
Barrier: 79.3 ± 2.1 kcal/mol
Reaction energy: 22.7 ± 0.6 kcal/mol

Reactant: CC/C=C(/CN)CNC
Product: CNCC(CN)C1CC1
Barrier: 88.0 ± 2.1 kcal/mol
Reaction energy: 7.8 ± 0.6 kcal/mol

Reactant: CC/C=C(/CN)CNC
Product: C=N.CC/C=C\CNC
Barrier: 103.8 ± 0.6 kcal/mol
Reaction energy: 24.2 ± 0.6 kcal/mol

Reactant: CC1(F)CCC=CO1
Product: C=C1CCC=CO1.F
Barrier: 54.3 ± 0.6 kcal/mol
Reaction energy: 22.9 ± 0.6 kcal/mol

Reactant: CC1(F)CCC=CO1
Product: CC1=CCC=CO1.F
Barrier: 56.7 ± 0.6 kcal/mol
Reaction energy: 18.7 ± 0.6 kcal/mol

Reactant: CC1(F)CCC=CO1
Product: C=C(F)CCCC=O
Barrier: 68.1 ± 0.6 kcal/mol
Reaction energy: 15.9 ± 0.6 kcal/mol

Reactant: CC1(F)CCC=CO1
Product: CC(=O)CC/C=C\F
Barrier: 77.9 ± 0.6 kcal/mol
Reaction energy: 12.0 ± 0.6 kcal/mol

Reactant: CC1(F)CCC=CO1
Product: C/C(F)=C\CCC=O
Barrier: 79.7 ± 0.6 kcal/mol
Reaction energy: 14.5 ± 0.6 kcal/mol

Reactant: CC1(F)CCC=CO1
Product: C/C(F)=C/CCC=O
Barrier: 82.0 ± 0.6 kcal/mol
Reaction energy: 13.5 ± 0.6 kcal/mol

Reactant: CC1(F)CCC=CO1
Product: C/C(F)=C/C/C=C\O
Barrier: 83.2 ± 0.6 kcal/mol
Reaction energy: 21.8 ± 0.6 kcal/mol

Reactant: CC1(F)CCC=CO1
Product: CC(F)C/C=C\C=O
Barrier: 86.0 ± 2.1 kcal/mol
Reaction energy: 14.2 ± 0.6 kcal/mol

Reactant: CC1=NN(CO)[C@H](F)[C@H]1CP
Product: C=O.CC1=NN[C@H](F)[C@H]1CP
Barrier: 51.0 ± 0.8 kcal/mol
Reaction energy: 19.3 ± 0.8 kcal/mol